Calculated reactions, lowest barriers found (gas phase, no zero-point energy; reactants and products apart; ±0.8 kcal/mol)

# CC(C)C(O)=S.CCS/N=C\O

| product | reaction energy (kcal/mol) | barrier (kcal/mol) |
|---|---|---|
| CC(C)C(=O)S.CCS/N=C\O | -2 | 10 |

# CC(=O)CCC(=O)CS(C)=O

| product | reaction energy (kcal/mol) | barrier (kcal/mol) |
|---|---|---|
| C[S+]1C=C([O-])CCC(C)(O)O1 | 24 | 44 |
| CS(=O)CC1=CCC(C)(O)O1 | 8 | 46 |
| CC1=CCC(O)(CS(C)=O)O1 | 6 | 48 |
| CC(=O)CC/C(O)=C/S(C)=O | 7 | 48 |
| CC(=O)C/C=C(\O)CS(C)=O | 9 | 49 |
| [CH2-][S+](O)CC(=O)CCC(C)=O | 31 | 53 |
| CC(=O)CC/C(O)=C\S(C)=O | 9 | 65 |

# CCC(=O)COS(=O)(=O)O

| product | reaction energy (kcal/mol) | barrier (kcal/mol) |
|---|---|---|
| CCC1(O)COS(=O)(=O)O1 | 2 | 19 |
| CC/C(O)=C/OS(=O)(=O)O | 13 | 34 |
| CCC1=COS(=O)(O)(O)O1 | 54 | 73 |

# COC(=O)CC(=O)COS(C)(=O)=O

| product | reaction energy (kcal/mol) | barrier (kcal/mol) |
|---|---|---|
| C=S1(=O)OCC(O)(CC(=O)OC)O1 | 42 | 53 |
| COC(=O)C/C(O)=C/OS(C)(=O)=O | 8 | 56 |
| COC(=O)/C=C(\O)COS(C)(=O)=O | -1 | 64 |
| C=S(=O)(O)OCC(=O)CC(=O)OC | 50 | 70 |
| CO.CS(=O)(=O)OCC(=O)C=C=O | 35 | 71 |